Calculated relative energies of isomers, kcal/mol (electronic energies, gas phase; best shapes found; machine-learned potential, ±0.7 kcal/mol)

C[C+](C)CCC(C)(C)C < C[C+](C)C(C)C(C)(C)C < CCC(C)[CH+]C(C)(C)C
0.0, 1.5, 7.3

---

CCC(=O)/C=C1/[BH2-]SC1=[NH2+] < CCC(=O)C#C[BH2-]SC=[NH2+] < CCC(O)=C=C1[BH2-]SC1=[NH2+] < C/C=C(/O)C#C[BH2-]SC=[NH2+]
0.0, 23.7, 26.9, 34.9